Calculated reactions, lowest barriers found (gas phase, no zero-point energy; products apart; from a machine-learned potential, ±3 kJ/mol)

**C#CNC(N)P(C)/C=C\C**
→ C/C=C\P(C)C=N.C=C=N: ΔE = 11 kJ/mol, barrier 154 kJ/mol